Calculated relative energies of isomers, kJ/mol (gas phase, no zero-point energy; best shapes found)

CCC(=O)CCCC(C)=S  0
CS/C(C)=C\CCC(C)=O  15 ± 3
C=C1CCCC(C)(SC)O1  16 ± 3
CS/C(C)=C/CCC(C)=O  23 ± 3
C=C(CCCC(C)=O)SC  28 ± 3
C=C(O)CC/C=C(/C)SC  68 ± 3
C=C(O)CCCC(=C)SC  79 ± 3

---

CC[C@](C)(Cl)[C@@H](O)F  0
CC[C@H](CCl)[C@@H](O)F  21 ± 2
CC[C@@](C)(O)[C@@H](F)Cl  35 ± 2

---

C=C=CC(=O)/C(Cl)=N\CCC  0
C=C=CC1=C(Cl)N(CC)CO1  55 ± 3
C=C=C=C=C(Cl)N(CC)CO  151 ± 3
C=C=CC1OC=[N+](CC)[C-]1Cl  181 ± 3

---

C=C1CC[C@H](C)[C@@]1(C)O  0
C=C1O[C@]1(C)[C@@H](C)CC  132 ± 2
C#C[C@](C)(O)[C@@H](C)CC  135 ± 2

---

NC1CC(=O)CN1  0
CN1C(=O)CC1N  3 ± 2
C=C(O)C/N=C/N  47 ± 2
N=CCC1(O)CN1  114 ± 2
N[C@H]1C[C@]2(O)CN12  159 ± 2

---

CCN(CC)/C(C)=C(/C)N  0
C=C(C(C)N)N(CC)CC  22 ± 3
CCN(CC)[C@]1(C)C[C@@H]1N  60 ± 3

---

CCC(C=C=O)CNC  0
CNCC(C)CC=C=O  1 ± 3
CC1CC([C-]=O)[NH+](C)C1  169 ± 3

---

C=C(O)C(=C)C(C)Br  0
C=C(O)/C(C)=C(/C)Br  10 ± 2
C[C@@H](Br)[C@]1(C)CC1=O  48 ± 2
C=C1O[C@]1(C)[C@@H](C)Br  74 ± 2

---

N[C@H]1CS[C@@H]2CC=C1CC2  0
C=CSCC(N)C(=C)C=C  70 ± 3
C=CSC[C@H]1N[C@@H](C)C1=C  109 ± 3

---

CC(=O)CC(=O)OCO  0
COOC(=O)/C=C(/C)O  266 ± 2
COOC(=O)CC(C)=O  280 ± 2
COOC(=O)/C=C(\C)O  300 ± 2
C=C1CC(O)(OOC)O1  407 ± 2